Computed reactions, easiest found (gas phase, no zero-point energy; products apart; closed-shell steps only; from a machine-learned potential)

# C=C(N)C(O)N(C)S

| product | barrier (kJ/mol) | reaction energy (kJ/mol) |
|---|---|---|
| CN1S[C@@](C)(N)[C@H]1O | 109 ± 2 | -22 ± 2 |
| CC1(N)C(O)[N+]1(C)[S-] | 116 ± 2 | 52 ± 2 |

# C=CCN(CN)CO

| product | barrier (kJ/mol) | reaction energy (kJ/mol) |
|---|---|---|
| C=CCN=C.C=O.N | 174 ± 2 | 134 ± 2 |
| C=CCNCN.C=O | 184 ± 2 | 82 ± 2 |
| C=CC.NC/N=C\O | 209 ± 2 | 6 ± 2 |
| C=CC.N/C=N\CO | 244 ± 2 | 11 ± 2 |
| C=CCNCO.C=N | 262 ± 2 | 85 ± 2 |
| OCN1CCCNC1 | 276 ± 2 | -70 ± 2 |
| C=O.CC1CN1CN | 297 ± 2 | 110 ± 2 |
| CC1CN(CO)CN1 | 302 ± 3 | -54 ± 2 |
| NCN1CCCOC1 | 304 ± 2 | -46 ± 2 |
| C=CCO.C=NCN | 378 ± 2 | 84 ± 2 |

# CO/C(=C/Br)CF

| product | barrier (kJ/mol) | reaction energy (kJ/mol) |
|---|---|---|
| C=[O+][C-](CF)CBr | 245 ± 2 | 164 ± 2 |
| CO[C@@]1(F)C[C@@H]1Br | 301 ± 9 | 21 ± 2 |
| C[OH+]/C(=[C-]/Br)CF | 308 ± 2 | 304 ± 2 |
| CO/C(=C\F)CBr | 319 ± 2 | 0 ± 2 |
| CO.FC=C=CBr | 360 ± 2 | 147 ± 2 |
| CO/C=C(/Br)CF | 386 ± 2 | 4 ± 2 |

# C=CN(C)C(C)N

| product | barrier (kJ/mol) | reaction energy (kJ/mol) |
|---|---|---|
| C/C=N\C.CC=N | 197 ± 2 | 65 ± 2 |
| C/C=N/C.CC=N | 222 ± 2 | 50 ± 2 |
| C/C=N\C.C=CN | 227 ± 2 | 78 ± 2 |
| C=CN(C)C=C.N | 314 ± 2 | 58 ± 2 |
| C[C@@H]1N[C@H](C)N1C | 333 ± 2 | 28 ± 2 |
| C.C=CN(C)C=N | 350 ± 2 | 34 ± 2 |

# CC(=O)[C@@H]1[C@H](Cl)CN[C@H]1S

| product | barrier (kJ/mol) | reaction energy (kJ/mol) |
|---|---|---|
| CC(=O)[C@@H]1[C@H](Cl)C[NH2+][C@H]1[S-] | 120 ± 3 | 54 ± 3 |
| C/C(O)=C\C(Cl)CNC=S | 149 ± 3 | 23 ± 3 |
| C/C(O)=C/C(Cl)C/N=C\S | 185 ± 3 | 68 ± 3 |
| C=C(O)[C@@H]1[C@H](Cl)CN[C@H]1S | 302 ± 3 | 55 ± 3 |

# O/N=C1/C/C1=C\Cl

| product | barrier (kJ/mol) | reaction energy (kJ/mol) |
|---|---|---|
| O=NC1=C(CCl)C1 | 200 ± 2 | 97 ± 2 |
| [O-][N+]#CC/C=C\Cl | 220 ± 2 | -85 ± 2 |